CC#CC=N with 5 partners: lowest computed barriers found (gas phase, electronic energies; relative to the pair in contact; products in contact; closed-shell steps only; from a machine-learned potential, ±1.9 kJ/mol)

- methaniminium → C=N.CC#CC=[NH2+] (barrier 2 kJ/mol, reaction energy -9 kJ/mol)
- hydroxide → C[C-]=C=C=N.O (barrier 8 kJ/mol, reaction energy -7 kJ/mol)
- bromide → CBr.[C-]#CC=N (barrier 243 kJ/mol, reaction energy 223 kJ/mol)
- cyanide → C/[C-]=C(\C#N)C=N (barrier 56 kJ/mol, reaction energy -34 kJ/mol)
- borohydride → B.CC=C=C[NH-] (barrier 68 kJ/mol, reaction energy 56 kJ/mol)